Calculated reactions, lowest barriers found (gas phase, electronic energies; reactants and products apart; closed-shell steps only; machine-learned potential)

CC[C@H](C)[C@@H](C)C=C=S
→ CC[C@@H]1CC(S)=C[C@@H]1C: energy change -19.1 ± 0.6 kcal/mol, activation energy 55.8 ± 0.6 kcal/mol
→ C[C@H]1C=C(S)CC[C@@H]1C: energy change -24.3 ± 0.6 kcal/mol, activation energy 56.7 ± 0.6 kcal/mol
→ C#CS.C=CC(C)CC: energy change 40.3 ± 0.6 kcal/mol, activation energy 59.7 ± 0.6 kcal/mol
→ C[C@@H]1[C@@H](C)CC[C@H]1[C]S: energy change 30.4 ± 0.6 kcal/mol, activation energy 78.6 ± 0.7 kcal/mol
→ C/C=C(\C)CC.C=C=S: energy change 22.2 ± 0.6 kcal/mol, activation energy 82.2 ± 0.6 kcal/mol
→ C=C=S.C=CC(C)CC: energy change 24.5 ± 0.6 kcal/mol, activation energy 82.8 ± 0.6 kcal/mol
CC/C(COC)=C(\C)C(C)=S
→ CC[C@H]1C(C)=C(C)S[C@H]1OC: energy change -21.9 ± 0.8 kcal/mol, activation energy 50.4 ± 0.8 kcal/mol
→ C=C(CC)C(C)C(C)=S.C=O: energy change 9.1 ± 0.8 kcal/mol, activation energy 53.2 ± 0.8 kcal/mol
→ C=C(CC)/C(C)=C(/C)SOC: energy change 8.9 ± 0.8 kcal/mol, activation energy 65.0 ± 2.1 kcal/mol
→ C.C=C(COC)C(=C)C(C)=S: energy change 20.3 ± 0.8 kcal/mol, activation energy 77.1 ± 2.1 kcal/mol
→ C.CC/C(=C\OC)C(C)=C=S: energy change 17.4 ± 0.8 kcal/mol, activation energy 79.8 ± 0.8 kcal/mol
→ COCC1(/C(C)=C(\C)S)CC1: energy change 7.8 ± 0.8 kcal/mol, activation energy 80.2 ± 0.8 kcal/mol
BN(O)C(C)N
→ CC(N)[NH+]1[BH2-]O1: energy change -0.2 ± 0.4 kcal/mol, activation energy 65.6 ± 0.4 kcal/mol
→ B/N=C(\C)N.O: energy change -19.4 ± 0.4 kcal/mol, activation energy 72.6 ± 0.4 kcal/mol
→ B/N=C(/C)N.O: energy change -28.4 ± 0.4 kcal/mol, activation energy 74.3 ± 0.4 kcal/mol
→ B=NC(C)N.O: energy change -19.7 ± 0.4 kcal/mol, activation energy 76.7 ± 0.4 kcal/mol
→ CC(N)N1BO1.[H][H]: energy change 25.5 ± 0.4 kcal/mol, activation energy 77.7 ± 0.4 kcal/mol
→ CC(N)NBO: energy change -79.2 ± 0.4 kcal/mol, activation energy 79.0 ± 0.4 kcal/mol
C/C(F)=C1/CS1.O=C1CC(=S)S1
→ C=C(F)[C@]1([C@]2(O)CC(=S)S2)CS1: energy change -15.9 ± 0.8 kcal/mol, activation energy 32.3 ± 0.8 kcal/mol
→ C[C@]1(F)C(=O)CC(=S)S[C@@]12CS2: energy change -37.2 ± 0.8 kcal/mol, activation energy 39.7 ± 2.2 kcal/mol
→ C[C@H](F)[C@]1(OC2=CC(=S)S2)CS1: energy change -2.4 ± 0.8 kcal/mol, activation energy 41.3 ± 0.9 kcal/mol
→ C[C@](F)(C1=CS1)[C@@]1(O)CC(=S)S1: energy change 13.8 ± 0.8 kcal/mol, activation energy 46.3 ± 0.9 kcal/mol
→ C[C@](F)(C1=CS1)[C@]1(O)CC(=S)S1: energy change 15.0 ± 0.8 kcal/mol, activation energy 48.8 ± 0.9 kcal/mol